Computed reactions and barriers (electronic energies, gas phase; products apart; closed-shell steps only; from a machine-learned potential)

O[C@H]1CC[CH:1]=[CH:2][C@H]1[CH2:3]C#[CH:4] → O[C@H]1CC[CH2:1][C@@H:2]2[C@H]1[CH:3]=C=[CH:4]2 (rearrangement): broken C3–H5; formed C1–H5, C2–C4; activation energy 77.3 ± 2.0 kcal/mol, ΔE +33.2 ± 2.0 kcal/mol

---

CS[C@@H]1CC[CH:1]=[CH:2][C@H]1[NH2:3] → CS[C@@H]1CC[CH2:1][C@@H:2]2[C@H]1[NH:3]2 (rearrangement): broken N3–H4; formed C1–H4, C2–N3; activation energy 81.9 ± 0.6 kcal/mol, ΔE +11.2 ± 0.6 kcal/mol

CS[C@H:3]1[C@H:2](N)C=[CH:1]C[CH2:4]1 → CS/[CH:3]=[CH:4]\C[CH2:1]/C=[CH:2]/N (rearrangement): broken C2–C3, C4–H5; formed C1–H5; activation energy 82.9 ± 0.6 kcal/mol, ΔE +18.1 ± 0.6 kcal/mol

---

FC[C@H]1CC[CH:1]=[CH:2][C@@H]1[SiH3:3] → FC[C@H]1CC[CH2:1][C@H:2]2[C@@H]1[SiH2:3]2 (rearrangement): broken Si3–H4; formed C1–H4, C2–Si3; activation energy 58.1 ± 0.6 kcal/mol, ΔE +13.8 ± 0.7 kcal/mol

C1=C[C@H]([SiH3:1])[C@@H]([CH2:2][F:3])CC1 → C1=C[C@H]([SiH2:1][F:3])[C@@H]([CH3:2])CC1 (rearrangement): broken Si1–H4, C2–F3; formed Si1–F3, C2–H4; activation energy 73.0 ± 0.6 kcal/mol, ΔE -52.2 ± 0.6 kcal/mol

F[CH2:3][C@H:2]1CCC=C[C@@H:1]1[SiH3] → F[CH3:3].[SiH3][C:1]1=[CH:2]CCC=C1 (loss of fluoromethane): broken C1–H4, C2–C3; formed C3–H4; activation energy 90.7 ± 2.1 kcal/mol, ΔE +22.4 ± 0.6 kcal/mol

[SiH3][C@@H]1[C@@H]([CH2:3][F:4])CC[CH:1]=[CH:2]1 → [SiH3][C@@H]1[C@@H]2CC[C@H:1]([C@H:2]1[F:4])[CH2:3]2 (rearrangement): broken C3–F4; formed C1–C3, C2–F4; activation energy 91.6 ± 0.6 kcal/mol, ΔE -9.9 ± 0.6 kcal/mol

FC[C@@H:3]1[C@@H:2]([SiH3])C=[CH:1]C[CH2:4]1 → FC/[CH:3]=[CH:4]/C[CH2:1]/C=[CH:2]\[SiH3] (rearrangement): broken C2–C3, C4–H5; formed C1–H5; activation energy 92.5 ± 0.6 kcal/mol, ΔE +22.4 ± 0.6 kcal/mol

---

C1=[CH:1][C@@H]([C:3]#[CH:4])[C@@H](c2ccco2)C[CH2:2]1 → C1=[CH:2]C[C@H](c2ccco2)[C@H]2[C@@H:1]1[C:3]2=[CH2:4] (rearrangement): broken C2–H5; formed C1–C3, C4–H5; activation energy 52.5 ± 0.5 kcal/mol, ΔE +2.5 ± 0.5 kcal/mol

---

CO[C:1]([C@H]1C=CCC[C@H]1[SiH3:3])=[O:2] → CO[C@@H:1]1[C@H]2C=CCC[C@H]2[SiH2:3][O:2]1 (rearrangement): broken Si3–H4; formed C1–H4, O2–Si3; activation energy 47.0 ± 0.8 kcal/mol, ΔE -19.8 ± 0.8 kcal/mol

CO[C:3](=O)[C@H:1]1C=C[CH2:2]C[C@H]1[SiH3] → CO[CH:3]=O.[SiH3]C1C[CH:2]=CC=[CH:1]1 (fragmentation): broken C1–C3, C2–H4; formed C3–H4; activation energy 67.2 ± 0.8 kcal/mol, ΔE +24.8 ± 0.8 kcal/mol

COC(=O)[C@H:2]1C=[CH:1]CC[C@H:3]1[SiH3:4] → COC(=O)/[CH:2]=C/[CH2:1]CC[CH:3]=[SiH2:4] (rearrangement): broken C2–C3, Si4–H5; formed C1–H5; activation energy 75.0 ± 0.8 kcal/mol, ΔE +36.5 ± 0.8 kcal/mol

---

CN(C)[C@H]1CC[CH:1]=C[C@@H:2]1[CH2:3][CH3:4] → CN(C)C1CC[CH2:1]C=[CH:2]1.[CH2:3]=[CH2:4] (loss of ethylene): broken C2–C3, C4–H5; formed C1–H5; activation energy 63.0 ± 0.8 kcal/mol, ΔE +27.0 ± 0.8 kcal/mol

CN(C)[C@H]1CCC=[CH:1][C@@H:2]1[CH2:3]C → CN(C)C(CCC=[CH2:1])/[CH:2]=[CH:3]\C (rearrangement): broken C1–C2, C3–H4; formed C1–H4; activation energy 81.4 ± 0.8 kcal/mol, ΔE +22.6 ± 0.8 kcal/mol